[4+2] cycloaddition, calculated (gas phase, electronic energies; relative to separate molecules; ±4 kJ/mol)

(barrier, reaction energy; kJ/mol)
C/C(O)=C(/P)Br.C=C/C=C(\F)Br → C[C@@]1(O)CC=C[C@@](F)(Br)[C@@]1(P)Br: 134, -154
C1=CC2(CN2)O1.N=C=C=CN → N[C@@H]1C#CN[C@@H]2[C@H]1O[C@]21CN1: 158, -7
C/C=C/C=C=O.SC1=C(Cl)SC1 → C[C@@H]1C=CC(=O)[C@]2(S)CS[C@]12Cl: 92, -217
C=CC=C=S.CC1CCC=N1 → C[C@@H]1CC[C@H]2C(=S)C=CCN12: 109, -156
C=C(O)C(C)=N.O=c1cncno1 → CC(=N)[C@@]1(O)CN2C=N[C@@H]1C(=O)O2: 135, -45
C=C(O)C(C)=N.O=c1cncno1 → CC(=N)[C@@]1(O)C[C@@H]2N=CN1OC2=O: 96, -73
C1=CC2(CN2)O1.N=C=C=CN → N[C@@H]1C#CN[C@@H]2O[C@]3(CN3)[C@H]12: 156, -20
C/C=C/C=C=O.SC1=C(Cl)SC1 → C[C@@H]1C=CC(=O)[C@@]2(Cl)SC[C@@]12S: 94, -192
C#CC(N)(O)O.C=CC(=C)CF → NC(O)(O)C1=CCC(CF)=CC1: 102, -269
C#CCl.NC#CC1=CC1 → NC1=C=C2CC2C(Cl)=C1: 125, -268
C=C1CN=C1C.N=CCC(O)=S → CC1=C2CNC(CC(O)=S)N1C2: 188, +148